Calculated reactions (gas phase, no zero-point energy; relative to separate molecules; closed-shell steps only)

Reactant: C=C=C(N=C(C)C)OP
Product: C=C[C-](N=C(C)C)[O+]=P
Barrier: 101 ± 3 kJ/mol

Reactant: C=C=C(N=C(C)C)OP
Product: C=C1C(OP)=NC1(C)C
Barrier: 115 ± 3 kJ/mol

Reactant: C=C=C(N=C(C)C)OP
Product: CC#CN=C(C)C.O=P
Barrier: 140 ± 3 kJ/mol

Reactant: C=C=C(N=C(C)C)OP
Product: C#C/C(=N\C(C)C)OP
Barrier: 145 ± 3 kJ/mol

Reactant: C=C=C(N=C(C)C)OP
Product: C=C/C(=N\C(=C)C)OP
Barrier: 219 ± 3 kJ/mol

* * *

Reactant: C=C=NCF.CN(C)CCO
Product: C=CN(CF)C(CO)N(C)C
Barrier: 191 ± 3 kJ/mol

* * *

Reactant: C/C=C\C(=N/CC)OCN
Product: C/C=C\C(=O)NCC.C=N
Barrier: 118 ± 3 kJ/mol

Reactant: C/C=C\C(=N/CC)OCN
Product: C/C=C\C(O)=N/CC.C=N
Barrier: 200 ± 3 kJ/mol

Reactant: C/C=C\C(=N/CC)OCN
Product: C=C/C=C(\NCC)OCN
Barrier: 206 ± 3 kJ/mol

Reactant: C/C=C\C(=N/CC)OCN
Product: C/C=C\C(=N)OCN.C=C
Barrier: 311 ± 3 kJ/mol

* * *

Reactant: C=C(S)/N=C\OCN
Product: NCC/C(S)=N\C=O
Barrier: 142 ± 3 kJ/mol

* * *

Reactant: COC(C)/C(=C\O)C(C)(N)N
Product: COC(C)/C(=C\O)C(C)=N.N
Barrier: 237 ± 3 kJ/mol

* * *

Reactant: CCCc1ccc(N)cc1
Product: CCCC1=CCC(=N)C=C1
Barrier: 339 ± 3 kJ/mol

Reactant: CCCc1ccc(N)cc1
Product: CCCC1=C[C@H]2N[C@H]2C=C1
Barrier: 372 ± 9 kJ/mol

Reactant: CCCc1ccc(N)cc1
Product: C[C@H]1C[C@@]12C=C[C@H](N)C=C2
Barrier: 388 ± 3 kJ/mol

Reactant: CCCc1ccc(N)cc1
Product: NC1=CC2CCCC2=CC1
Barrier: 419 ± 3 kJ/mol

* * *

Reactant: C#C/C=N\C(=C)SC
Product: CSC1=NC=C=CC1
Barrier: 120 ± 2 kJ/mol

* * *

Reactant: CO[C@]1([SiH3])C[C@H](N)[C@@H]1N
Product: CO[SiH2][C@@H]1C[C@H](N)[C@@H]1N
Barrier: 210 ± 3 kJ/mol

Reactant: CO[C@]1([SiH3])C[C@H](N)[C@@H]1N
Product: CO[C@]1([SiH3])C=C[C@@H]1N.N
Barrier: 261 ± 3 kJ/mol

Reactant: CO[C@]1([SiH3])C[C@H](N)[C@@H]1N
Product: CO[C@H]([SiH3])C[C@H](N)C=N
Barrier: 335 ± 3 kJ/mol